Lowest calculated barriers found (gas phase, electronic energies; reactants and products apart; closed-shell steps only; from a machine-learned potential)

C=C(CC(=O)OC)OC

| product | barrier (kcal/mol) | reaction energy (kcal/mol) |
|---|---|---|
| C=C=CC(=O)OC.CO | 72 ± 1 | 33 ± 1 |
| C=C(/C=C(\O)OC)OC | 75 ± 1 | 19 ± 1 |
| C#CCC(=O)OC.CO | 83 ± 1 | 37 ± 1 |

* * *

CC/C=C/CC(CC)CS

| product | barrier (kcal/mol) | reaction energy (kcal/mol) |
|---|---|---|
| CCC[C@H]1C[C@@H](CC)CS1 | 55 ± 1 | -19 ± 1 |
| C=S.CC/C=C/CCCC | 81 ± 1 | 28 ± 1 |

* * *

F/C(Cl)=C1/CC2(CN2)CO1

| product | barrier (kcal/mol) | reaction energy (kcal/mol) |
|---|---|---|
| C=C1OCC(=N)CC1(F)Cl | 64 ± 1 | -24 ± 1 |
| NCC1=CO/C(=C(\F)Cl)C1 | 72 ± 1 | -14 ± 1 |
| F[C@H](Cl)C1=[O+][CH-][C@@]2(CN2)C1 | 82 ± 1 | 39 ± 1 |
| OCC1(C=C=C(F)Cl)CN1 | 90 ± 1 | 22 ± 1 |

* * *

C1=CSCCC1.FC1(F)CNC1

| product | barrier (kcal/mol) | reaction energy (kcal/mol) |
|---|---|---|
| FC1(F)CN(C2CCCCS2)C1 | 60 ± 1 | -21 ± 1 |
| F[C@H]1CCCS[C@H]1C1(F)CNC1 | 90 ± 1 | -18 ± 1 |

* * *

N=CC1(S)CC1.S=CCl

| product | barrier (kcal/mol) | reaction energy (kcal/mol) |
|---|---|---|
| N=CC1(SC(S)Cl)CC1 | 29 ± 1 | -19 ± 1 |
| Cl.N=CC1(SC=S)CC1 | 30 ± 1 | -12 ± 1 |
| SC1=CNSC(Cl)CC1 | 49 ± 1 | -33 ± 1 |

* * *

C=CNOC(C)CF

| product | barrier (kcal/mol) | reaction energy (kcal/mol) |
|---|---|---|
| CC(=O)CF.CC=N | 29 ± 1 | -34 ± 1 |
| CC(CF)OCC=N | 45 ± 2 | -33 ± 1 |
| C/C=N/OC(C)CF | 57 ± 1 | -14 ± 1 |

* * *

Cl[C@]12C[C@]1(Br)[C@@H]2Br

| product | barrier (kcal/mol) | reaction energy (kcal/mol) |
|---|---|---|
| C=C(Cl)/C(Br)=C/Br | 42 ± 1 | -27 ± 1 |
| C=C(Br)/C(Cl)=C/Br | 42 ± 1 | -27 ± 1 |
| ClC1(Br)C/C1=C\Br | 57 ± 2 | -4 ± 1 |
| ClC(Br)C1=C(Br)C1 | 63 ± 2 | 9 ± 1 |
| ClCC1=C(Br)C1Br | 64 ± 2 | 1 ± 1 |

* * *

C=CC#CN1CNC1=C=O

| product | barrier (kcal/mol) | reaction energy (kcal/mol) |
|---|---|---|
| C=CC#C/N=C1/NCC1=O | 29 ± 2 | -41 ± 1 |